Loss of methanol, calculated barrier and reaction energy (gas phase, no zero-point energy; products apart; closed-shell steps only; ±0.03 eV)

barrier, reaction energy in eV
CO[C@]1(N)C[C@H]1CN>>CO.NCC1C=C1N  3.34  1.77
COC1(C)NCNCO1>>CC1=NCNCO1.CO  2.07  0.26
CCC(C)(/C=N/C)OC>>C=C(/C=N/C)CC.CO  2.93  0.61
CCC(C)(/C=N/C)OC>>C=N/C=C(\C)CC.CO  3.87  0.69
COC1(C#N)C=CC1>>CO.N#CC1=CC=C1  3.58  2.11
CO[C@](O)(CO)[C@@H]([SiH3])C(C)C>>CC(C)C([SiH3])C(=O)CO.CO  1.79  0.25